Isomers, calculated energies in kJ/mol (electronic energies, gas phase; best shapes found; from a machine-learned potential, ±3 kJ/mol)

C=C1C(=O)CC(C)C1(C)C < C=CCC(=O)C(C)=C(C)C ≈ C=CC(C)(C)C(=C)C(C)=O < C=CC(C)(C)C(=C)C(=C)O
0, 89, 89, 140

CC1=NC(S)=C(C)[SiH2]O1 < CC1=[NH+]C([S-])=C(C)[SiH2]O1 < C=C1NC(S)=C(C)[SiH2]O1 < C=C=N/C(S)=C(/C)[SiH2]O < CC1=[SiH]OC(C)N=C1S < CC1=[SiH]O[C-](C)[NH+]=C1S
0, 39, 61, 122, 126, 161